Calculated reactions, lowest barriers found (gas phase, electronic energies; reactants and products apart; closed-shell steps only)

{
 "reactant": "O=CCN1NS1",
 "reactions_kcal_mol": [
  {
   "product": "N=[N+]([S-])CC=O",
   "barrier": 24,
   "reaction_energy": -19,
   "error": 2,
   "type": "ring opening"
  },
  {
   "product": "N=S=NCC=O",
   "barrier": 31,
   "reaction_energy": -27,
   "error": 1,
   "type": "ring opening"
  },
  {
   "product": "O=CC/N=[NH+]\\[S-]",
   "barrier": 34,
   "reaction_energy": -21,
   "error": 2,
   "type": "ring opening"
  },
  {
   "product": "C=CO.N1=NS1",
   "barrier": 37,
   "reaction_energy": 5,
   "error": 1
  },
  {
   "product": "C=NNSC=O",
   "barrier": 49,
   "reaction_energy": -26,
   "error": 1
  }
 ]
}

* * *

{
 "reactant": "C=NC1=C(F)C1.CP1ONC1O",
 "reactions_kcal_mol": [
  {
   "product": "C/N=C1/C[C@]1(F)CP1ON[C@@H]1O",
   "barrier": 52,
   "reaction_energy": -39,
   "error": 2,
   "type": "addition"
  }
 ]
}

* * *

{
 "reactant": "C=C[C@H]1[C@@H]2S[C@]12O",
 "reactions_kcal_mol": [
  {
   "product": "C=C/C=C/S[C]O",
   "barrier": 30,
   "reaction_energy": 1,
   "error": 1
  }
 ]
}

* * *

{
 "reactant": "C=C[C@H]1N[C@H]1[SiH3]",
 "reactions_kcal_mol": [
  {
   "product": "C=C[CH-]/[NH+]=C\\[SiH3]",
   "barrier": 36,
   "reaction_energy": 8,
   "error": 1,
   "type": "ring opening"
  },
  {
   "product": "C=C[CH-]/[NH+]=C/[SiH3]",
   "barrier": 40,
   "reaction_energy": 8,
   "error": 1,
   "type": "ring opening"
  },
  {
   "product": "C=C/C=C/N[SiH3]",
   "barrier": 46,
   "reaction_energy": -33,
   "error": 2
  },
  {
   "product": "C=CC([SiH3])C=N",
   "barrier": 50,
   "reaction_energy": -17,
   "error": 2
  },
  {
   "product": "C/C=C/NC=[SiH2]",
   "barrier": 52,
   "reaction_energy": 5,
   "error": 1
  },
  {
   "product": "C/C=C\\N=C\\[SiH3]",
   "barrier": 67,
   "reaction_energy": -13,
   "error": 1
  }
 ]
}

* * *

{
 "reactant": "O=C(Cl)C1C[SiH2]1",
 "reactions_kcal_mol": [
  {
   "product": "ClC1=CC[SiH2]O1",
   "barrier": 22,
   "reaction_energy": -30,
   "error": 1,
   "type": "[1,3] shift of a group"
  },
  {
   "product": "O=C=CC[SiH2]Cl",
   "barrier": 29,
   "reaction_energy": -30,
   "error": 1
  },
  {
   "product": "Cl.O=C=C1C[SiH2]1",
   "barrier": 41,
   "reaction_energy": 29,
   "error": 1,
   "type": "loss of hydrogen chloride"
  },
  {
   "product": "Cl.[O+]#CC1C[SiH-]1",
   "barrier": 42,
   "reaction_energy": 39,
   "error": 1,
   "type": "loss of hydrogen chloride"
  },
  {
   "product": "[OH+]=C(Cl)C1C[SiH-]1",
   "barrier": 44,
   "reaction_energy": 32,
   "error": 1,
   "type": "[1,4] hydrogen shift"
  },
  {
   "product": "O=C=C[SiH2]CCl",
   "barrier": 59,
   "reaction_energy": -9,
   "error": 2
  },
  {
   "product": "O=C1C[SiH2]C1Cl",
   "barrier": 59,
   "reaction_energy": -1,
   "error": 1
  }
 ]
}

* * *

{
 "reactant": "CN(C)CSO.N[C@]1(F)O[C@@H]1O",
 "reactions_kcal_mol": [
  {
   "product": "CN(CSO)CC(N)(F)C(O)O",
   "barrier": 41,
   "reaction_energy": -36,
   "error": 1
  }
 ]
}